Addition: 6 computed examples (gas phase, no zero-point energy; relative to separate molecules; closed-shell steps only; ±4 kJ/mol)

barrier, reaction energy in kJ/mol
- C=C1PCC1=S.S=C1CC1(S)Br → CC1=C(SSC2(Br)CC2=S)CP1: 90, -127
- CCC(N)(O)O.Cc1cnncn1 → CC[C@](N)(O)O[C@H]1N=C(C)C=NN1: 154, -3
- C=CC(Cl)=C=O.SCC1C=NO1 → C/C=C(\Cl)C(=O)SCC1C=NO1: 161, -177
- O=C1CPC1F.S/C=C1/NP1 → F[C@H]1PC[C@@H]1O[C@@H](S)C1=NP1: 170, -47
- C#CC(N)=C=O.CNC(=N)O → C/N=C(/O)N/C=C/C(N)=C=O: 181, -135
- C/C=C(/C)CC.NC1(CO)CO1 → CCC(C)(CC)NC1(CO)CO1: 265, -57